Computed reactions, easiest found (gas phase, no zero-point energy; products apart)

{
  "reactant": "C=CCCC(O)(OC)c1ccc(N)cc1",
  "reactions_kj_mol": [
    {
      "product": "C=CCCC(=O)c1ccc(N)cc1.CO",
      "barrier": 174,
      "reaction_energy": 32,
      "error": 4,
      "type": "loss of methanol"
    },
    {
      "product": "C=CCCC(O)(OC)C1=CCC(=N)C=C1",
      "barrier": 349,
      "reaction_energy": 121,
      "error": 4,
      "type": "hydrogen shift"
    }
  ]
}

{
  "reactant": "C#CCC(C)(O)OC",
  "reactions_kj_mol": [
    {
      "product": "C=C=C.COC(C)=O",
      "barrier": 192,
      "reaction_energy": -7,
      "error": 1
    },
    {
      "product": "C#CCC(C)=O.CO",
      "barrier": 197,
      "reaction_energy": 54,
      "error": 1,
      "type": "loss of methanol"
    },
    {
      "product": "C#C/C=C(/C)O.CO",
      "barrier": 253,
      "reaction_energy": 62,
      "error": 1,
      "type": "loss of methanol"
    },
    {
      "product": "C#CCC(=C)O.CO",
      "barrier": 287,
      "reaction_energy": 99,
      "error": 1,
      "type": "loss of methanol"
    },
    {
      "product": "C#CC.COC(C)=O",
      "barrier": 316,
      "reaction_energy": -13,
      "error": 1
    },
    {
      "product": "C.C#CCC(=O)OC",
      "barrier": 346,
      "reaction_energy": -5,
      "error": 1,
      "type": "loss of methane"
    }
  ]
}